Computed activation energies (electronic energies, gas phase; relative to separate molecules; closed-shell steps only; machine-learned potential)

C=NC(O)(CF)OCC
  C=N.CCOC(=O)CF   Ea = 1.84 ± 0.03 eV
  C=NC(=O)CF.CCO   Ea = 1.87 ± 0.03 eV  (loss of ethanol)
  CCOC/N=C(/O)CF   Ea = 2.43 ± 0.03 eV  ([1,3] shift of a group)
  C=N/C(=C/F)OCC.O   Ea = 2.75 ± 0.03 eV  (loss of water)
  C=N/C(=C\F)OCC.O   Ea = 3.29 ± 0.03 eV  (loss of water)
  C[C@H]1CN[C@@](O)(CF)O1   Ea = 3.84 ± 0.03 eV


COc1ccc(CC(=N)C(F)(F)F)cc1
  C=C1C=CC(OC)=CC1.N#CC(F)(F)F   Ea = 2.86 ± 0.05 eV
  COc1ccc([C@H]2N[C@H]2C(F)(F)F)cc1   Ea = 3.04 ± 0.10 eV
  COC1=CC=C2CC(C(F)(F)F)=NC2C1   Ea = 4.12 ± 0.05 eV
  COc1ccc(C)cc1.N#CC(F)(F)F   Ea = 4.42 ± 0.05 eV


C=CCCC=N.O=CO
  CC(CCC=N)OC=O   Ea = 1.33 ± 0.03 eV  (addition)
  C=CC/C=C\NC(O)O   Ea = 1.49 ± 0.03 eV  (addition)
  N=CCCCCOC=O   Ea = 1.72 ± 0.03 eV  (addition)
  N=CC/C=C/CC(O)O   Ea = 1.73 ± 0.03 eV  (addition)


CC#CNC(=N)O
  Cc1[c-][nH+]c(O)[nH]1   Ea = 1.29 ± 0.02 eV  (ring closure (ring of 5))
  CC#CNC(N)=O   Ea = 1.46 ± 0.02 eV  ([1,3] hydrogen shift)
  CC#CN.N=C=O   Ea = 2.08 ± 0.02 eV  (loss of isocyanic acid)
  CC#CN=C=N.O   Ea = 2.70 ± 0.02 eV  (loss of water)
  CC#CNC#N.O   Ea = 3.27 ± 0.02 eV  (loss of water)
  CC=C=NC(=N)O   Ea = 3.46 ± 0.02 eV


N=CCC(N)=O
  C=CN.N=C=O   Ea = 1.64 ± 0.02 eV  (loss of isocyanic acid)
  N=CCC(=N)O   Ea = 2.03 ± 0.02 eV  ([1,3] hydrogen shift)
  N=C/C=C(\N)O   Ea = 2.45 ± 0.02 eV  ([1,3] hydrogen shift)
  N/C=C/C(N)=O   Ea = 2.65 ± 0.02 eV  ([1,3] hydrogen shift)
  N/C=C\C(N)=O   Ea = 2.65 ± 0.02 eV  ([1,3] hydrogen shift)
  CC=N.N=C=O   Ea = 3.73 ± 0.02 eV  (loss of isocyanic acid)


CC#CN(S)C(C)(F)CC
  CC=C=[N+]([S-])C(C)(F)CC   Ea = 1.90 ± 0.03 eV  ([1,4] hydrogen shift)
  C/C=C(/C)F.CC#CNS   Ea = 3.33 ± 0.03 eV